Computed reactions, easiest found (gas phase, electronic energies; products apart, ions in contact; closed-shell steps only)

**C#CCOC(C)=N**
* C=C=CNC(C)=O, Ea = 34 ± 1 kcal/mol, reaction energy -20 ± 1 kcal/mol
* C#CCO.CC#N, Ea = 63 ± 1 kcal/mol, reaction energy 11 ± 1 kcal/mol
* C#CCOC(=C)N, Ea = 73 ± 1 kcal/mol, reaction energy 13 ± 1 kcal/mol

* * *

**CC(C)COC(=N)CO**
* CC(C)COC1(N)CO1, Ea = 45 ± 1 kcal/mol, reaction energy 21 ± 1 kcal/mol
* C=C(C)C.NC(=O)CO, Ea = 50 ± 1 kcal/mol, reaction energy 0 ± 1 kcal/mol
* C=C(C)C.N=C(O)CO, Ea = 71 ± 1 kcal/mol, reaction energy 13 ± 1 kcal/mol
* CC(C)CO.N#CCO, Ea = 72 ± 1 kcal/mol, reaction energy 17 ± 1 kcal/mol
* CC(C)CO.N=C=CO, Ea = 89 ± 1 kcal/mol, reaction energy 46 ± 1 kcal/mol

* * *

**N=C(C[N+](=O)[O-])OCc1ccc(N)cc1**
* N=C(CN([O-])O)OC=C1C=CC(=[NH2+])C=C1, Ea = 60 ± 2 kcal/mol, reaction energy 46 ± 2 kcal/mol
* N=C(CON=O)OCc1ccc(N)cc1, Ea = 67 ± 1 kcal/mol, reaction energy 0 ± 1 kcal/mol
* C=[N+]([O-])OC(=N)OCc1ccc(N)cc1, Ea = 77 ± 1 kcal/mol, reaction energy 20 ± 1 kcal/mol
* C=C1C=CC(=[NH2+])C=C1.C=[N+]([O-])[O-].N=C=O, Ea = 87 ± 2 kcal/mol, reaction energy 62 ± 2 kcal/mol

* * *

**COC(=N)CN(C)C**
* C=C(N)OC.C=NC, Ea = 65 ± 1 kcal/mol, reaction energy 27 ± 1 kcal/mol
* CN(C)CC#N.CO, Ea = 67 ± 1 kcal/mol, reaction energy 14 ± 1 kcal/mol
* CO/C(N)=C\N(C)C, Ea = 73 ± 1 kcal/mol, reaction energy 18 ± 1 kcal/mol
* CO/C(N)=C/N(C)C, Ea = 77 ± 1 kcal/mol, reaction energy 12 ± 1 kcal/mol
* COC1(N)CN(C)C1, Ea = 90 ± 1 kcal/mol, reaction energy 17 ± 1 kcal/mol
* CN(C)C=C=N.CO, Ea = 91 ± 1 kcal/mol, reaction energy 43 ± 1 kcal/mol
* C=[N+](C)C.CO.[C-]#N, Ea = 92 ± 1 kcal/mol, reaction energy 46 ± 1 kcal/mol
* C=O.CN(C)CC=N, Ea = 93 ± 1 kcal/mol, reaction energy 28 ± 1 kcal/mol
* C=O.CN(C)C[C]N, Ea = 96 ± 1 kcal/mol, reaction energy 60 ± 1 kcal/mol
* CN(C)C.COC#N, Ea = 105 ± 1 kcal/mol, reaction energy 30 ± 1 kcal/mol